Loss of methylamine: 5 computed examples (gas phase, no zero-point energy; products apart; closed-shell steps only; ±0.6 kcal/mol)

barrier, reaction energy in kcal/mol
- CCC(NC)NON → C/C=C/NON.CN: 73.8, 20.7
- C/C=C(\CN)C(N)NC → C/C=C(/C=N)CN.CN: 56.4, 11.2
- C=CC(CC)(NC)PC → C=C/C(=C/C)PC.CN: 72.3, 12.7
- CCC(NC)NON → CC/C=N\ON.CN: 50.1, 8.1
- CNC(C)C#CSCO → C=CC#CSCO.CN: 68.6, 18.2